Substituent effects on [R]C=CO with hydrogen cyanide (addition), computed (gas phase, no zero-point energy; relative to separate molecules; closed-shell steps only; lowest routes found; machine-learned potential)

R = trifluoromethyl: C#N.O/C=C/C(F)(F)F → N=CO/C=C/C(F)(F)F

barrier, reaction energy (kJ/mol)
R = cyano, 224 ± 2, -37 ± 2
R = trifluoromethyl, 227 ± 3, -37 ± 3
R = chloromethyl, 229 ± 2, -40 ± 2
R = methoxymethyl, 229 ± 2, -40 ± 2
R = fluoromethyl, 229 ± 2, -39 ± 2
R = phenoxy, 229 ± 4, -45 ± 4
R = H, 230 ± 2, -40 ± 1
R = difluoromethyl, 232 ± 2, -38 ± 2
R = dihydroxyboryl, 241 ± 2, -28 ± 2